Computed activation energies (electronic energies, gas phase; relative to separate molecules; closed-shell steps only; from a machine-learned potential, ±2 kJ/mol)

Start: CC(CF)C/C=N\O

| product | barrier (kJ/mol) |
|---|---|
| C=C(C)C/C=N\O.F | 267 |
| C=CCF.C=CNO | 292 |
| CC(CF)C[C]NO | 326 |
| C=CN=O.CCCF | 342 |
| C#[N+][O-].CC(C)CF | 342 |
| CC(CF)CCN=O | 347 |
| CC(CF)CC(=N)O | 366 |

---

Start: C=CC(P)OC.FC(Cl)PCl

| product | barrier (kJ/mol) |
|---|---|
| CO[C@H](P)CCP(Cl)[C@H](F)Cl | 122 |
| CO[C@H](P)[C@@H](C)P(Cl)[C@H](F)Cl | 267 |